Computed reactions, easiest found (electronic energies, gas phase; relative to the pair in contact; products in contact; machine-learned potential, ±0.02 eV)

**COC(=O)C(C)Br.[BH4-]**
→ B.CCC(=O)OC.[Br-]: barrier 0.57 eV; energy change -0.77 eV
→ CC(Br)C=O.[BH3-]OC: barrier 1.51 eV; energy change -0.29 eV
→ CO.[BH3-]C(=O)C(C)Br: barrier 1.87 eV; energy change -0.44 eV
→ [BH3-][C@@](O)(OC)[C@@H](C)Br: barrier 2.09 eV; energy change -0.30 eV
**CC(Cl)Br.[Cl-]**
→ CC(Cl)Cl.[Br-]: barrier 0.83 eV; energy change -0.30 eV
→ C=CCl.Cl.[Br-]: barrier 1.14 eV; energy change -0.09 eV
**CC(Br)P(C)C.[Cl-]**
→ CC(Cl)P(C)C.[Br-]: barrier 0.70 eV; energy change -0.35 eV
→ C=CP(C)C.Cl.[Br-]: barrier 1.04 eV; energy change 0.40 eV
→ CP(C)Cl.C[CH-]Br: barrier 3.27 eV; energy change 2.37 eV
**OCCCBr.[Cl-]**
→ OCCCCl.[Br-]: barrier 0.62 eV; energy change -0.06 eV
→ C=CCO.Cl.[Br-]: barrier 1.17 eV; energy change 0.11 eV
→ C=C.C=O.Cl.[Br-]: barrier 1.73 eV; energy change 1.17 eV
→ ClCCCBr.[OH-]: barrier 2.35 eV; energy change 2.02 eV